Calculated relative energies of isomers, kcal/mol (electronic energies, gas phase; best shapes found; from a machine-learned potential, ±0.8 kcal/mol)

isomer,energy
CC#C/N=C\C(C)C,0.0
CC=C=N[C@@H]1C[C@@H]1C,1.8
CC1=C=NCC(C)C1,4.7

isomer,energy
NC(=O)CCP(N)COCS,0.0
N=C(O)CCP(N)COCS,13.0
N/C(O)=C\CP(N)COCS,22.9
NP(C/C=C(\[NH3+])[O-])COCS,42.9